Computed reactions, easiest found (gas phase, no zero-point energy; products apart; from a machine-learned potential)

Reactant: [N-]=[N+]=CB(O)O
Product: N#[N+]C[B-](=O)O
Reaction energy: 28.9 ± 0.4 kcal/mol
Barrier: 54.0 ± 0.4 kcal/mol

Reactant: [N-]=[N+]=CB(O)O
Product: OB1C=NNO1
Reaction energy: 30.9 ± 0.4 kcal/mol
Barrier: 59.1 ± 0.4 kcal/mol

Reactant: [N-]=[N+]=CB(O)O
Product: C#[N+][NH-].O=BO
Reaction energy: 61.3 ± 0.4 kcal/mol
Barrier: 62.7 ± 0.5 kcal/mol


Reactant: [N-]=[N+]=CC1CO1
Product: C1=CN=NOC1
Reaction energy: 1.0 ± 0.4 kcal/mol
Barrier: 32.7 ± 0.5 kcal/mol

Reactant: [N-]=[N+]=CC1CO1
Product: N=N/C=C\C=O
Reaction energy: -13.9 ± 0.4 kcal/mol
Barrier: 36.1 ± 0.4 kcal/mol

Reactant: [N-]=[N+]=CC1CO1
Product: C1=COCN=N1
Reaction energy: -17.4 ± 0.4 kcal/mol
Barrier: 49.8 ± 2.0 kcal/mol

Reactant: [N-]=[N+]=CC1CO1
Product: N=N/C=C1\CO1
Reaction energy: 14.8 ± 0.4 kcal/mol
Barrier: 53.4 ± 0.4 kcal/mol